Lowest calculated barriers found (gas phase, no zero-point energy; reactants and products apart; closed-shell steps only)

reaction, barrier, reaction energy (kcal/mol)
O=C(Cl)CC1CCO1>>Cl.O=C=CC1CCO1,43.3 ± 0.6,28.1 ± 0.6
O=C(Cl)CC1CCO1>>O=C(Cl)/C=C\CCO,52.1 ± 0.6,-8.5 ± 0.6
O=C(Cl)CC1CCO1>>O=C(Cl)/C=C/CCO,52.4 ± 0.6,-10.0 ± 0.6
O=C(Cl)CC1CCO1>>C=CCCOC(=O)Cl,56.9 ± 0.6,-11.2 ± 0.6
O=C(Cl)CC1CCO1>>C=CCC(=O)Cl.C=O,65.5 ± 0.6,12.4 ± 0.6
O=C(Cl)CC1CCO1>>C=C.O=CCC(=O)Cl,66.9 ± 0.6,9.9 ± 0.6
O=C(Cl)CC1CCO1>>O/C(Cl)=C\C1CCO1,76.5 ± 0.6,15.1 ± 0.6
O=C(Cl)CC1CCO1>>O=C(CCl)C1CCO1,86.3 ± 0.6,10.4 ± 0.6
FCC(F)=C=S.N=COCO>>NC(OCO)C(=S)/C(F)=C\F,48.2 ± 0.8,-16.8 ± 0.8
NO[C@H](N)[C@@](O)(Cl)C=S>>Cl.NOC(N)C(=O)C=S,42.0 ± 0.6,12.9 ± 0.6
NO[C@H](N)[C@@](O)(Cl)C=S>>N=CC(O)(Cl)C=S.NO,55.8 ± 0.7,18.9 ± 0.6
C=NSN(CF)OCCC>>CCCO/N=C/F.CN=S,45.7 ± 0.7,23.5 ± 2.1
C=NSN(CF)OCCC>>C#N.CCCON(S)CF,52.0 ± 0.8,1.2 ± 0.7